Easiest calculated reactions found for FC(F)(F)OC1CO1, by partner (gas phase, no zero-point energy; relative to separate molecules; products in contact; closed-shell steps only)

| partner | products | barrier (eV) | reaction energy (eV) |
|---|---|---|---|
| phosphaethene | C=[PH](CC=O)OC(F)(F)F | 1.00 ± 0.03 | -1.73 ± 0.03 |
| formic acid | O=COC(CO)OC(F)(F)F | 1.57 ± 0.03 | -1.13 ± 0.03 |
| trimethylphosphine | CP1(C)(C)CC(OC(F)(F)F)O1 | 1.58 ± 0.04 | -1.44 ± 0.04 |
| hydrazine | NNC(CO)OC(F)(F)F | 1.95 ± 0.03 | -1.45 ± 0.03 |
| water | OCC(O)OC(F)(F)F | 1.97 ± 0.03 | -1.30 ± 0.03 |
| phosphine | FC(F)(F)OC1C[PH3]O1 | 1.99 ± 0.03 | -0.86 ± 0.03 |
| formonitrile oxide | FC(F)(F)OC1CON=CO1 | 2.13 ± 0.03 | -2.26 ± 0.03 |
| hydrogen sulfide | OC(CS)OC(F)(F)F | 2.19 ± 0.03 | -1.72 ± 0.03 |
| hydroxylamine | C=C([O-])OC(F)(F)F.[NH3+]O | 2.24 ± 0.09 | -0.55 ± 0.03 |
| 1,3-butadiene | C/C=C\C[C@@H]1O[C@@H]1OC(F)(F)F | 2.38 ± 0.04 | -1.10 ± 0.04 |